Computed activation energies (gas phase, no zero-point energy; ±0.09 eV)

Reactions of O=C1[C@@H]2N[C@@H]2P1#[N+][S-]
* O=C=CC1NSN=P1, barrier 1.53 eV